[1,2] shift of a group: 6 computed examples (gas phase, electronic energies; closed-shell steps only)

(barrier, reaction energy; kJ/mol)
CCC1NOS1 | CCC1NS1=O | 98 ± 9 | -166 ± 2
CO[C@@H]1CC[C@@H](N=O)S[C@H]1C | CO[C@@H]1CCC=[N+]([O-])S[C@H]1C | 190 ± 3 | 35 ± 3
CC/C=C\P(C)N(C)OC | CC/C=C\P(C)(=NC)OC | 193 ± 9 | -202 ± 3
C=CC(F)P/C=C/C | C=CC=[PH](F)/C=C/C | 222 ± 2 | -36 ± 2
[BH3-][O+](C)COCc1ccc([N+](=O)[O-])cc1 | [BH3-][O+](C)COCc1ccc(ON=O)cc1 | 276 ± 4 | 13 ± 4
CC[C@@H]1C[C@H]1SN | CC[C@@H]1C[C@H]1[NH2+][S-] | 301 ± 9 | 79 ± 2